Easiest reactions found, calculated (gas phase, no zero-point energy; reactants and products apart; closed-shell steps only)

# C=C/C=C(\C)CS
- C=C(/C=C\C)CS: Ea = 41 ± 1 kcal/mol, reaction energy 4 ± 1 kcal/mol
- CC1(CS)C=CC1: Ea = 50 ± 1 kcal/mol, reaction energy 12 ± 1 kcal/mol
- C=CCC1(C)CS1: Ea = 57 ± 1 kcal/mol, reaction energy 0 ± 1 kcal/mol
- C/C=C/C1(C)CS1: Ea = 57 ± 1 kcal/mol, reaction energy -3 ± 1 kcal/mol
- C=C(C)/C=C\CS: Ea = 62 ± 2 kcal/mol, reaction energy 3 ± 1 kcal/mol
- SCC1C=CCC1: Ea = 74 ± 1 kcal/mol, reaction energy -11 ± 1 kcal/mol
# C1=NN[SiH2]C1.O=C1SNC1=S
- O=C1N/N=C\C[SiH2]SNC1=S: Ea = 8 ± 1 kcal/mol, reaction energy -22 ± 1 kcal/mol
- O=C(C(=S)NS)N1N=CC[SiH2]1: Ea = 9 ± 1 kcal/mol, reaction energy -33 ± 1 kcal/mol
- SC1=C(O[SiH]2CC=NN2)SN1: Ea = 26 ± 1 kcal/mol, reaction energy -32 ± 1 kcal/mol
- O=C1SN=C1SN1CC[SiH2]N1: Ea = 27 ± 1 kcal/mol, reaction energy 9 ± 1 kcal/mol
- OC1=C(SN2N=CC[SiH2]2)NS1: Ea = 32 ± 1 kcal/mol, reaction energy 8 ± 1 kcal/mol
# C=CNC(OC)C(C)=S
- CO[C@H]1N=CCS[C@@H]1C: Ea = 52 ± 1 kcal/mol, reaction energy -17 ± 1 kcal/mol
- C=C/N=C\C(C)=S.CO: Ea = 58 ± 1 kcal/mol, reaction energy 19 ± 1 kcal/mol
- COC1=C(C)SCCN1: Ea = 58 ± 1 kcal/mol, reaction energy -17 ± 1 kcal/mol
- C=CNC(OC)C(=C)S: Ea = 63 ± 1 kcal/mol, reaction energy 2 ± 1 kcal/mol
# CC/C(=C(\C)OC)C(C)NC
- C/C=C(\CC)C(C)OC.C=N: Ea = 55 ± 1 kcal/mol, reaction energy 17 ± 1 kcal/mol